Addition, calculated barrier and reaction energy (gas phase, electronic energies; relative to separate molecules; from a machine-learned potential, ±3 kJ/mol)

barrier, reaction energy in kJ/mol
C=CO.CC(C)CC#N>>CC(C)CC(=N)CC=O  100  -49
C=[N+]=[N-].CS(=O)(=O)CC#N>>C=[N+]=NC(=[N-])CS(C)(=O)=O  157  146
C=[N+]=[N-].N#CCC1CCC1>>C=N[N-][N+]#CCC1CCC1  212  159
C#CCCC#N.C=CC(=C)C>>C=C(C)C(C)C=C=CCC#N  152  -94
C=COC.N#CC[SiH3]>>COC(C)N=C=C[SiH3]  146  -4
C=CC(C)C=C.O=CC1=NOO1>>C=C/C(C)=C\CC(O)C1=NOO1  98  -105